Calculated reactions, lowest barriers found (gas phase, no zero-point energy; products apart; closed-shell steps only; machine-learned potential)

{"reactant": "CP1CC1/N=C(F)/N=C\\S", "reactions_kcal_mol": [{"product": "CP1CC1N/C(F)=N\\C=S", "barrier": 2.0, "reaction_energy": -7.7, "error": 0.7, "type": "[1,5] hydrogen shift"}, {"product": "CP1CC1N=C=NC=S.F", "barrier": 24.8, "reaction_energy": 19.2, "error": 0.7, "type": "loss of hydrogen fluoride"}]}


{"reactant": "C=C1CC=CN=C1C", "reactions_kcal_mol": [{"product": "C=C1C=CC=NC1C", "barrier": 48.9, "reaction_energy": 0.7, "error": 0.6, "type": "[1,5] hydrogen shift"}, {"product": "C=C1CCC=NC1=C", "barrier": 67.3, "reaction_energy": 3.2, "error": 0.6, "type": "[1,5] hydrogen shift"}, {"product": "C=C1CC=CN2CC12", "barrier": 76.9, "reaction_energy": 24.0, "error": 2.1}, {"product": "C=C1C=C[C@@H]2N[C@]12C", "barrier": 84.0, "reaction_energy": 15.3, "error": 0.6}]}


{"reactant": "C=C(F)CC(O)CC", "reactions_kcal_mol": [{"product": "C=C(C)F.CCC=O", "barrier": 42.7, "reaction_energy": 12.8, "error": 0.6}, {"product": "C=C(F)/C=C/CC.O", "barrier": 64.8, "reaction_energy": 10.8, "error": 0.6, "type": "loss of water"}, {"product": "CC[C@@H]1C[C@](C)(F)O1", "barrier": 65.9, "reaction_energy": -4.2, "error": 0.6}, {"product": "C=C(F)C/C=C/C.O", "barrier": 72.7, "reaction_energy": 13.3, "error": 0.6, "type": "loss of water"}, {"product": "C#CCC(O)CC.F", "barrier": 76.2, "reaction_energy": 26.8, "error": 0.6, "type": "loss of hydrogen fluoride"}, {"product": "CC[C@@H]1C[C@H](F)CO1", "barrier": 89.4, "reaction_energy": -7.2, "error": 0.6}, {"product": "C=C(F)CC=O.CC", "barrier": 93.8, "reaction_energy": 16.1, "error": 0.6, "type": "loss of ethane"}]}


{"reactant": "C[C@@H]1[C@@H](C)C=C[C@@H]1N", "reactions_kcal_mol": [{"product": "CC1=CC=CC1C.N", "barrier": 58.1, "reaction_energy": 9.0, "error": 0.6, "type": "loss of ammonia"}, {"product": "C[C@H]1[C@H]2N[C@H]2C[C@@H]1C", "barrier": 77.5, "reaction_energy": 8.1, "error": 0.6}, {"product": "C/C=C\\[C@@H]1[C@@H](C)[C@H]1N", "barrier": 79.5, "reaction_energy": 23.9, "error": 2.1, "type": "[1,3] shift of a group"}, {"product": "C[C@H]1C[C@@H]2C[C@H]1[C@H]2N", "barrier": 80.2, "reaction_energy": 12.9, "error": 2.1}, {"product": "CCC(C)/C=C\\C=N", "barrier": 99.3, "reaction_energy": 10.0, "error": 0.6}, {"product": "C=C[C@H](C)[C@@H](C)C=N", "barrier": 100.5, "reaction_energy": 13.6, "error": 0.6}]}


{"reactant": "CCC(N)(SC)C(=S)NN", "reactions_kcal_mol": [{"product": "CCC(=N)C(=S)NN.CS", "barrier": 46.0, "reaction_energy": 15.9, "error": 0.7, "type": "loss of methanethiol"}, {"product": "C=C.CS/C(N)=C(/S)NN", "barrier": 63.6, "reaction_energy": 44.2, "error": 0.7, "type": "loss of ethylene"}, {"product": "CCC(N)(SC)C(=N)SN", "barrier": 76.8, "reaction_energy": -4.9, "error": 2.2, "type": "[1,3] shift of a group"}, {"product": "CCC(N)SC.NN=C=S", "barrier": 102.8, "reaction_energy": 27.2, "error": 0.7}]}


{"reactant": "[SiH3][C@@H]1CO[C@@]1(Cl)Br", "reactions_kcal_mol": [{"product": "Br.[SiH3]C1=C(Cl)OC1", "barrier": 33.2, "reaction_energy": 19.8, "error": 0.5, "type": "loss of hydrogen bromide"}, {"product": "BrC1=CCO1.[SiH3]Cl", "barrier": 35.9, "reaction_energy": 1.4, "error": 0.5}, {"product": "O=C(Cl)C([SiH3])CBr", "barrier": 52.0, "reaction_energy": -30.8, "error": 0.5}, {"product": "C=C[SiH3].O=C(Cl)Br", "barrier": 54.0, "reaction_energy": 0.0, "error": 0.5, "type": "retro-[2+2] cycloaddition"}, {"product": "O=C(Br)C([SiH3])CCl", "barrier": 55.4, "reaction_energy": -29.3, "error": 0.6}, {"product": "O=C(Cl)C(Br)C[SiH3]", "barrier": 56.5, "reaction_energy": -27.8, "error": 0.5}, {"product": "ClC1=CCO1.[SiH3]Br", "barrier": 63.1, "reaction_energy": 2.3, "error": 0.5}]}